Isomers, calculated energies in kcal/mol (gas phase, no zero-point energy; best shapes found; ±0.6 kcal/mol)

CC(=C=P)/C=C/[SiH2]N  0.0
CPC#C/C=C/[SiH2]N  1.7
CP1=CC=1/C=C/[SiH2]N  3.8